Calculated start, saddle point and product (electronic energies, gas phase; ±0.8 kcal/mol)

NC(O)(CO)Cc1ccncc1 → N.O=C(CO)Cc1ccncc1 (loss of ammonia)

Reactant (Å):
C -0.888 -0.813 -0.655
O -0.243 -0.575 -1.902
N -0.134 -1.831 0.040
C -0.963 0.476 0.172
C -2.294 -1.263 -1.042
O -2.241 -2.449 -1.805
C 0.380 0.978 0.616
C 1.227 1.658 -0.256
C 2.477 2.067 0.193
N 2.932 1.855 1.431
C 2.111 1.214 2.265
C 0.845 0.764 1.910
H 0.693 -0.726 -1.740
H -0.430 -2.746 -0.280
H -0.264 -1.781 1.040
H -1.597 0.299 1.043
H -1.453 1.226 -0.450
H -2.869 -1.486 -0.145
H -2.791 -0.460 -1.593
H -1.666 -2.257 -2.551
H 0.917 1.871 -1.270
H 3.147 2.594 -0.474
H 2.483 1.054 3.269
H 0.229 0.260 2.642

Transition state (Å), 36 kcal/mol above it:
C -0.931 -0.674 -0.790
O -0.242 -0.459 -1.952
N 0.033 -1.740 -0.234
C -1.035 0.532 0.149
C -2.290 -1.315 -1.046
O -2.125 -2.390 -1.940
C 0.300 1.015 0.628
C 1.206 1.626 -0.238
C 2.450 2.006 0.249
N 2.851 1.821 1.511
C 1.980 1.236 2.335
C 0.710 0.819 1.945
H 0.521 -1.375 -1.262
H -0.360 -2.675 -0.259
H 0.486 -1.530 0.648
H -1.672 0.288 1.003
H -1.533 1.309 -0.431
H -2.739 -1.704 -0.132
H -2.948 -0.543 -1.458
H -1.523 -2.036 -2.612
H 0.945 1.780 -1.275
H 3.166 2.481 -0.408
H 2.310 1.095 3.356
H 0.047 0.364 2.669

Product (Å), at 4 kcal/mol:
C -1.174 -0.317 -1.115
O -0.320 -0.424 -1.968
N 0.284 -2.256 0.583
C -1.139 0.727 -0.019
C -2.385 -1.214 -1.142
O -2.342 -2.106 -2.217
C 0.238 1.136 0.412
C 1.125 1.766 -0.456
C 2.387 2.117 0.008
N 2.815 1.891 1.253
C 1.957 1.290 2.079
C 0.677 0.895 1.710
H 0.896 -1.880 -0.131
H 0.086 -3.213 0.316
H 0.835 -2.302 1.431
H -1.709 0.354 0.832
H -1.681 1.592 -0.414
H -2.413 -1.751 -0.190
H -3.277 -0.579 -1.195
H -1.535 -1.886 -2.703
H 0.848 1.971 -1.479
H 3.091 2.605 -0.653
H 2.311 1.112 3.086
H 0.032 0.404 2.426

Bond lengths, start to saddle to product (Å; atoms in order): C1–N3 1.45, 1.54, 2.96; O2–H13 0.96, 1.38, 2.64; N3–H13 2.25, 1.20, 1.01